Loss of hydrogen chloride, calculated (gas phase, no zero-point energy; products apart; closed-shell steps only; from a machine-learned potential, ±0.6 kcal/mol)

(barrier, reaction energy; kcal/mol)
CC=C=C(N)C(Cl)NC → CC#C/C(N)=C/NC.Cl: 26.7, 16.1
COC(N)(CF)/N=C\Cl → Cl.[C-]#[N+]C(N)(CF)OC: 35.3, 17.6
C=C(/C=N/C)P(C)C(S)(Cl)Cl → C=C(/C=N/C)P(C)C(=S)Cl.Cl: 39.0, 2.3
C[C@]1(Cl)OCC[C@H]2O[C@H]21 → C=C1OCC[C@H]2O[C@@H]12.Cl: 40.9, 20.3
CC=C=C(N)C(Cl)NC → C/C=C\C(=N)/C=N\C.Cl: 49.6, 6.5
CC(=C/O)/C(=C/F)C(C)(Cl)Cl → C=C(Cl)C(=C\F)/C(C)=C\O.Cl: 50.6, 16.6
CCC(Cl)(C=S)[SiH2]OC → C/C=C(/C=S)[SiH2]OC.Cl: 51.2, 14.6
CC/C(CCO)=C(/O)Cl → CCC(=C=O)CCO.Cl: 51.6, 15.3
CO[C@H](C(O)O)[C@@](O)(Cl)N=O → CO/C(=C(/O)N=O)C(O)O.Cl: 55.2, 11.1
CC[C@](C)(Cl)[C@@](C)(N)F → C/C=C(/C)C(C)(N)F.Cl: 56.4, 20.5
CCC(Cl)C=N → C/C=C\C=N.Cl: 60.3, 16.0
CO[C@](N)(F)[C@@H](C)CCl → COC(=N)C(C)CF.Cl: 76.5, 14.8